Computed barriers for different R in [R]C(=C)C with chloride (substitution at carbon) (gas phase, no zero-point energy; relative to the pair in contact; products in contact; closed-shell steps only; lowest routes found; machine-learned potential)

R = phenoxy: C=C(C)Oc1ccccc1.[Cl-] → C=[C-]Oc1ccccc1.CCl

| R | barrier (kcal/mol) | reaction energy (kcal/mol) |
|---|---|---|
| phenoxy | 109.8 ± 0.8 | 68.4 ± 0.8 |
| methylsulfonyl | 104.2 ± 0.6 | 60.3 ± 0.6 |
| acetyl | 103.1 ± 0.5 | 62.2 ± 0.5 |
| trifluoromethyl | 101.1 ± 0.6 | 58.9 ± 0.6 |
| fluoro | 77.9 ± 0.3 | 75.0 ± 0.4 |